[R]N1C=CCC1 ([1,3] shift of a group): computed barriers for 10 substituents R (electronic energies, gas phase; closed-shell steps only; lowest routes found; ±3 kJ/mol)

R = trimethylsilyl: C[Si](C)(C)N1C=CCC1 → C[Si](C)(C)/N=C/C1CC1

| R | barrier relative to R = H (kJ/mol) | reaction energy (kJ/mol) |
|---|---|---|
| dimethylphosphino | -16 | 60 |
| 4-chlorophenyl | -9 | 58 |
| propargyl | 5 | 59 |
| formyl | 15 | 102 |
| H | 0 | 53 |
| tert-butyl | -8 | 50 |
| silyl | -15 | 63 |
| trifluoromethyl | -15 | 60 |
| trimethylsilyl | -13 | 64 |
| hydroxymethyl | -5 | 61 |
(R = H: 300 kJ/mol)